Calculated reaction path (gas phase, electronic energies; ±0.6 kcal/mol)

SCOCOCS → C=S.OCOCS

Start (Å)
C -1.4 -0.6 1.4
O -0.8 0.3 0.5
C -0.1 -0.4 -0.6
O 0.6 0.4 -1.3
C 1.7 0.9 -0.6
S -2.9 -1.4 0.8
S 2.8 1.9 -1.6
H -1.7 0.1 2.2
H -0.8 -1.4 1.7
H -0.9 -0.9 -1.2
H 0.5 -1.3 -0.1
H 1.4 1.6 0.2
H 2.3 0.1 -0.1
H -3.6 -0.3 0.6
H 3.3 0.9 -2.3

Saddle point (Å), 42 kcal/mol above the start
C -1.7 -0.5 1.7
O -0.9 0.3 0.6
C -0.1 -0.6 -0.3
O 0.5 0.1 -1.2
C 1.6 0.9 -0.7
S -3.3 -0.4 1.0
S 2.4 1.7 -2.1
H -1.5 0.1 2.6
H -1.2 -1.5 1.8
H -0.8 -1.3 -0.7
H 0.6 -1.1 0.4
H 1.2 1.7 -0.1
H 2.2 0.3 -0.2
H -1.9 0.4 0.1
H 3.0 0.6 -2.5

Product (Å), 14 kcal/mol from the start
C -2.7 -1.0 2.2
O -0.6 0.4 0.5
C 0.1 -0.5 -0.4
O 0.8 0.2 -1.4
C 1.8 1.0 -0.9
S -4.2 -1.1 1.7
S 2.7 1.8 -2.3
H -2.3 -0.2 2.8
H -2.0 -1.8 2.0
H -0.5 -1.2 -0.9
H 0.9 -1.0 0.3
H 1.4 1.8 -0.3
H 2.6 0.4 -0.3
H -1.3 0.8 -0.0
H 3.3 0.7 -2.8

Changing bonds at start, saddle and product (Å; atoms numbered as listed): C1–O2 1.40, 1.54, 3.07; S6–H14 1.34, 1.78, 3.87; O2–H14 2.92, 1.14, 0.96


CC(=O)NC1=NC[S+](C)O1 → C=[S+]CNC(=O)NC(C)=O

Start (Å)
C -0.5 1.9 -0.4
N 0.3 0.7 -0.4
C -0.3 -0.4 -0.3
N 0.1 -1.6 -0.4
S -2.2 1.2 0.2
C -1.9 1.4 1.9
O -1.8 -0.3 -0.1
H -0.2 2.7 0.2
H -0.7 2.3 -1.4
H -0.6 -2.3 -0.2
H -0.9 1.1 2.2
H -2.1 2.4 2.2
H -2.6 0.7 2.4
C 2.5 -1.2 -1.0
C 1.4 -2.2 -0.7
O 1.4 -3.4 -0.6
H 2.6 -0.5 -0.1
H 3.4 -1.8 -1.1
H 2.2 -0.6 -1.8

Saddle point (Å), 57 kcal/mol above the start
C -0.8 1.8 -0.6
N 0.1 0.7 -0.2
C -0.6 -0.4 -0.4
N -0.1 -1.6 -0.4
S -2.4 1.3 0.2
C -1.7 1.3 1.7
O -1.9 -0.3 -0.6
H -0.5 2.8 -0.2
H -0.9 1.9 -1.7
H -0.7 -2.4 -0.4
H -0.4 0.8 1.0
H -1.2 2.2 1.9
H -2.3 0.8 2.5
C 2.4 -1.1 -0.4
C 1.3 -2.1 -0.3
O 1.4 -3.3 -0.3
H 2.4 -0.4 0.5
H 3.3 -1.6 -0.5
H 2.3 -0.4 -1.3

Product (Å), -6 kcal/mol from the start
C -0.9 1.7 -0.5
N -0.1 0.6 -0.2
C -0.6 -0.6 -0.5
N 0.1 -1.8 -0.4
S -2.6 1.5 0.2
C -2.3 1.6 1.8
O -1.8 -0.6 -0.7
H -0.5 2.6 -0.1
H -1.1 1.9 -1.6
H -0.5 -2.6 -0.5
H 0.9 0.7 0.0
H -1.3 1.7 2.2
H -3.2 1.5 2.4
C 2.5 -1.0 -0.3
C 1.5 -2.1 -0.3
O 1.8 -3.2 -0.3
H 2.4 -0.4 0.6
H 3.5 -1.4 -0.4
H 2.3 -0.3 -1.1

Bond lengths, start to saddle to product (Å; atoms in order): S5–O7 1.60, 1.80, 2.41; C6–H11 1.09, 1.53, 3.77; N2–H11 2.89, 1.29, 1.00


N/C=C(\S)C(S)ON → N/C=C(\S)C=S.NO

Start (Å)
N 2.3 0.2 1.3
C 1.0 -0.3 1.0
C 0.4 -0.1 -0.2
S 1.1 0.9 -1.5
C -0.9 -0.8 -0.5
S -1.0 -1.8 -1.9
O -2.0 0.2 -0.6
N -2.1 0.8 0.7
H 2.7 0.9 0.7
H 2.5 0.3 2.3
H 0.5 -0.9 1.7
H 1.9 -0.0 -2.1
H -1.2 -1.4 0.4
H -0.5 -0.9 -2.8
H -1.8 1.8 0.6
H -3.1 0.9 0.7

Saddle point (Å), 37 kcal/mol above the start
N 2.1 0.3 1.8
C 1.0 -0.3 1.3
C 0.6 -0.3 0.0
S 1.3 0.8 -1.1
C -0.6 -1.1 -0.4
S -0.5 -1.8 -2.0
O -1.8 -0.2 -0.8
N -1.9 1.2 -0.3
H 2.5 1.0 1.3
H 2.1 0.4 2.8
H 0.4 -1.0 2.0
H 1.2 -0.0 -2.2
H -0.9 -1.7 0.4
H -1.6 -0.5 -1.9
H -1.2 1.7 -0.9
H -2.8 1.5 -0.4

Product (Å), 2 kcal/mol from the start
N 1.7 0.8 1.8
C 1.0 -0.2 1.2
C 0.9 -0.5 -0.1
S 1.9 0.5 -1.2
C 0.1 -1.5 -0.6
S -0.2 -1.9 -2.1
O -2.5 0.0 -0.1
N -1.9 1.3 -0.4
H 2.1 1.5 1.2
H 1.5 1.0 2.8
H 0.4 -0.8 1.9
H 1.3 -0.1 -2.3
H -0.4 -2.1 0.2
H -2.4 -0.6 -0.8
H -1.0 1.1 -0.8
H -2.5 1.6 -1.2

Bond lengths, start to saddle to product (Å; atoms in order): C5–O7 1.42, 1.60, 3.07; S6–H14 1.34, 1.73, 2.84; O7–H14 2.82, 1.16, 0.97